Computed reactions, easiest found (gas phase, electronic energies; relative to the pair in contact; products in contact)

{
  "reactant": "CS.C[Si](C)(C)C[S-]",
  "reactions_kcal_mol": [
    {
      "product": "C[S-].C[Si](C)(C)CS",
      "barrier": 3.7,
      "reaction_energy": 2.9,
      "error": 0.6,
      "type": "hydrogen transfer between molecules"
    },
    {
      "product": "CSC[Si](C)(C)C.[SH-]",
      "barrier": 62.3,
      "reaction_energy": -3.0,
      "error": 0.6,
      "type": "substitution at carbon"
    },
    {
      "product": "C.C[Si](C)(C)CS[S-]",
      "barrier": 72.6,
      "reaction_energy": -7.9,
      "error": 2.1
    },
    {
      "product": "C[Si](C)(C)CS.[CH2-]S",
      "barrier": 73.4,
      "reaction_energy": 50.1,
      "error": 0.6
    }
  ]
}